Calculated start, saddle point and product (electronic energies, gas phase; machine-learned potential, ±1.5 kJ/mol)

CNC(=N)O → CNC(N)=O ([1,3] hydrogen shift)

Start (Å)
C -0.4 -1.3 -0.5
N -0.7 0.0 -0.2
C 0.2 0.8 0.4
N 1.4 0.5 0.9
O -0.2 2.1 0.4
H -0.2 -1.9 0.4
H 0.5 -1.4 -1.2
H -1.3 -1.8 -1.0
H -1.4 0.5 -0.7
H 1.6 -0.5 0.8
H 0.5 2.6 0.9

Saddle point (Å), 136 kJ/mol above the start
C -0.4 -1.3 -0.6
N -0.8 0.1 -0.3
C 0.1 0.9 0.3
N 1.2 0.7 0.9
O -0.2 2.2 0.4
H -0.1 -1.8 0.4
H 0.4 -1.4 -1.3
H -1.3 -1.8 -1.0
H -1.5 0.5 -0.8
H 1.7 -0.2 1.0
H 0.9 2.0 1.1

Product (Å), -56 kJ/mol from the start
C -0.4 -1.3 -0.4
N -0.7 0.1 -0.4
C -0.1 1.1 0.2
N 1.1 0.7 0.8
O -0.5 2.2 0.3
H -0.4 -1.7 0.7
H 0.6 -1.5 -0.8
H -1.2 -1.9 -0.9
H -1.7 0.4 -0.7
H 1.6 -0.0 0.4
H 1.7 1.5 1.1

Changing bonds at start, saddle and product (Å; atoms numbered as listed): O5–H11 0.96, 1.31, 2.43; N4–H11 2.24, 1.32, 1.00